Calculated reactions, lowest barriers found (electronic energies, gas phase; reactants and products apart; closed-shell steps only; machine-learned potential, ±0.6 kcal/mol)

C=CN(C)C.O/C=C\[SiH3]
1. C[C@@H]([C@@H]([SiH3])C=O)N(C)C; energy change -27.5 kcal/mol; barrier 14.6 kcal/mol  (addition)

C=CN(C)C.CN(C)/C=C\O
1. CN(C)/C=C\OCCN(C)C; energy change -4.5 kcal/mol; barrier 65.1 kcal/mol  (addition)

C=CN(C)C.O/C=C/S
1. C[C@@H]([C@H](S)C=O)N(C)C; energy change -26.0 kcal/mol; barrier 12.2 kcal/mol  (addition)
2. C[C@@H]([C@H](O)C=S)N(C)C; energy change -19.2 kcal/mol; barrier 12.5 kcal/mol  (addition)
3. C=CN(C)C.O=CCS; energy change -7.6 kcal/mol; barrier 20.2 kcal/mol  (hydrogen shift, carried by another molecule)
4. CC(O/C=C/S)N(C)C; energy change -16.1 kcal/mol; barrier 20.8 kcal/mol  (addition)
5. CN(C)CCC(O)C=S; energy change -22.7 kcal/mol; barrier 28.6 kcal/mol  (addition)
6. CN(C)CCC(S)C=O; energy change -29.4 kcal/mol; barrier 35.7 kcal/mol  (addition)
7. CN(C)CCO/C=C/S; energy change -10.0 kcal/mol; barrier 61.5 kcal/mol  (addition)

C/C=C/O.C=CN(C)C
1. C[C@@H](C=O)[C@H](C)N(C)C; energy change -26.8 kcal/mol; barrier 20.2 kcal/mol  (addition)
2. C/C=C/C(CO)N(C)C; energy change -18.7 kcal/mol; barrier 76.7 kcal/mol
3. C=CN(C)CC(O)CC; energy change -23.0 kcal/mol; barrier 90.5 kcal/mol  (addition)